Calculated reaction energies (electronic energies, gas phase; products apart; closed-shell steps only; ±0.9 kcal/mol)

{"reactant": "Nc1ccc(C(O)C(=O)CO)cc1", "reactions_kcal_mol": [{"product": "C=O.Nc1ccc(C(O)C=O)cc1", "reaction_energy": 25.9, "type": "loss of formaldehyde"}]}